Computed barriers and reaction energies (gas phase, electronic energies; relative to separate molecules; from a machine-learned potential)

reactant: Br[C:2]1=[CH:1]C1.C[SH:3]
product: C[S:3][C:2]1(Br)C[CH2:1]1
bonds: broken S3–H4; formed C1–H4, C2–S3
barrier: 147 ± 9 kJ/mol
reaction energy: -215 ± 2 kJ/mol